Isomers, calculated energies in kcal/mol (gas phase, no zero-point energy; best shapes found; ±0.6 kcal/mol)

| isomer | energy |
|---|---|
| C[C@H](ON)[C@@H]1OC=C[C@@H](Cl)O1 | 0 |
| C[C@]1(CO[C@H](Cl)CC=O)NO1 | 9 |
| C/C(=C/OC(Cl)CC=O)ON | 12 |
| C/C(=C/OC(Cl)/C=C/O)ON | 20 |

| isomer | energy |
|---|---|
| C[C@]1(O)[BH2-][C@@]1(C)C#[S+] | 0 |
| BC(C)=C=C(O)SC | 11 |
| C[S+]=C=C1[BH2-]C1(C)O | 16 |

| isomer | energy |
|---|---|
| C=C(F)/C(C)=C(/S)CNC=O | 0 |
| C=C(F)/C(C)=C(\S)CNC=O | 3 |
| C=C1SC[C@H](F)[C@]1(C)OC=N | 5 |
| C=C(F)[C@]1(C)O[C@@H](N)SC1=C | 10 |
| C[C@]1(F)CC(=S)[C@]1(C)OC=N | 17 |
| C=C(F)C(C)(OC=N)C(=C)S | 24 |

| isomer | energy |
|---|---|
| CC(C)CC(=O)S | 0 |
| CC(C)C(=O)CS | 7 |
| CC(C)C(S)C=O | 12 |
| CC(C)C(O)C=S | 18 |
| CC(C)=CC(O)S | 20 |
| C[C@H]1[C@H](C)O[C@H]1S | 27 |
| CC(C)[C@H]1O[C@H]1S | 33 |

| isomer | energy |
|---|---|
| CS/N=N/CCl | 0 |
| C/N=N/SCCl | 2 |
| CN(CCl)N=S | 3 |

| isomer | energy |
|---|---|
| CC(=O)C(=O)CC(F)=S | 0 |
| C=C1OC(F)(S)CC1=O | 1 |
| C=C(F)C(=O)CC(=O)S | 2 |
| C=C(O)C(=O)CC(F)=S | 10 |
| C=C(O)C(=C)OC(F)=S | 20 |
| C=C1O[C@]2(F)C[C@@]1(O)S2 | 25 |

| isomer | energy |
|---|---|
| CC1=C(N=C=O)C1Cl | 0 |
| CC1=CC/1=N\C(=O)Cl | 4 |
| C=C1C=C1NC(=O)Cl | 14 |
| CC1=C2N=C(Cl)OC12 | 40 |

| isomer | energy |
|---|---|
| C=C1C=C=CCS1 | 0 |
| CC1=CC/1=C/C=S | 5 |
| CC12C=C1C=CS2 | 7 |
| CC1=C=C=CCS1 | 22 |

| isomer | energy |
|---|---|
| CC#CCC(=N)C(C)(O)F | 0 |
| CC#C/C=C(/N)C(C)(O)F | 3 |
| CC=C=C[C@]1(N)O[C@@]1(C)F | 18 |

| isomer | energy |
|---|---|
| C[N+]1=CCC([O-])=C1C=N | 0 |
| CC1N=CC(=C=O)N1C | 7 |
| C=CN(C)C(=C=O)C=N | 20 |
| C/N=C\CNC=C=C=O | 23 |
| C/N=C\COC#CC=N | 56 |